Computed activation energies (gas phase, no zero-point energy; from a machine-learned potential)

N=CN(O)CSC#CN

| product | barrier (kcal/mol) | kind |
|---|---|---|
| N=CN(O)CC(N)=C=S | 44.1 ± 0.7 | [1,3] shift of a group |
| C=NO.N=CC(N)=C=S | 51.7 ± 0.6 |  |
| N=C/N=C\SC#CN.O | 66.0 ± 0.6 | loss of water |
| N=C[C]SCN(O)C=N | 75.4 ± 0.6 | [1,2] hydrogen shift |

---

CO[C@H]1O[C@]1(C=S)OC

| product | barrier (kcal/mol) | kind |
|---|---|---|
| COC(OC)C(=O)C=S | 39.8 ± 0.6 |  |
| COS/C=C(\C=O)OC | 46.2 ± 2.1 |  |
| C=O.COC1O/C1=C\S | 52.4 ± 0.7 | loss of formaldehyde |
| COC(=C=S)C(O)OC | 55.5 ± 2.1 |  |
| COC(C=O)(C=S)OC | 75.8 ± 0.6 |  |